Lowest calculated barriers found (electronic energies, gas phase; relative to separate molecules; products apart, ions in contact; closed-shell steps only; machine-learned potential)

reaction, barrier, reaction energy (kcal/mol)
C=C1NCON1.N=C(O)S>>CC1=[NH+]OCN1.N=C([O-])S,7 ± 1,-1 ± 1
C=C1NCON1.N=C(O)S>>NC(O)(S)CC1=NCON1,23 ± 1,-26 ± 1
C=C1NCON1.N=C(O)S>>CC1(/N=C(/O)S)NCON1,36 ± 1,-25 ± 1
CC(=O)N(N)P.O=C1NC(F)O1>>CC(=O)N(N)PNC(F)OC=O,61 ± 1,-30 ± 1
CC/C(N)=C(/S)CO>>CCC(=[NH2+])C([S-])CO,35 ± 1,12 ± 1
CC/C(N)=C(/S)CO>>C=O.CC/C(N)=C/S,62 ± 1,20 ± 1
CC/C(N)=C(/S)CO>>CC[C@H](N)[C@]1(S)CO1,75 ± 1,18 ± 1
C#CC(N)C#CCBr>>C=C1C(=C=CBr)C1N,48 ± 1,7 ± 1
C#CC(N)C#CCBr>>C#CC=N.C#CCBr,82 ± 2,18 ± 1
C#CC(N)C#CCBr>>C=C1NC1C#CCBr,91 ± 1,2 ± 1